Computed reactant, transition state and product (gas phase, electronic energies; from a machine-learned potential, ±0.7 kcal/mol)

C=C1NC(C)(N)C(=N)O1 → CC(=N)OC(=N)C(C)=N

18
reactant, positions in Å
C 0.05 -2.56 1.50
C 0.07 -1.56 0.63
N 0.75 -0.35 0.68
C 0.06 0.61 -0.20
C 1.05 1.51 -0.90
N -0.97 1.43 0.42
C -0.63 -0.38 -1.14
N -1.18 -0.21 -2.25
O -0.61 -1.62 -0.56
H 0.61 -2.49 2.42
H -0.51 -3.46 1.28
H 0.97 -0.02 1.60
H 0.54 2.14 -1.62
H 1.81 0.92 -1.41
H 1.54 2.15 -0.17
H -1.63 0.87 0.95
H -0.56 2.11 1.05
H -1.12 0.77 -2.51

18
transition state, 47.7 kcal/mol above the reactant
C -0.43 -1.75 1.65
C 0.29 -1.57 0.47
N 1.42 -0.97 0.24
C -0.17 0.70 -0.36
C 0.70 1.83 -0.80
N -0.93 0.75 0.72
C -0.47 -0.43 -1.30
N -0.74 -0.33 -2.53
O -0.51 -1.63 -0.68
H 0.14 -1.79 2.58
H -1.32 -2.35 1.60
H 1.92 -0.82 1.11
H 0.11 2.53 -1.39
H 1.52 1.46 -1.40
H 1.09 2.36 0.07
H -0.96 -0.30 1.29
H -0.70 1.53 1.32
H -0.73 0.64 -2.83

18
product, 3.3 kcal/mol relative to the reactant
C -0.41 -2.35 1.72
C 0.14 -1.44 0.67
N 1.31 -0.99 0.53
C -0.27 1.24 -0.41
C 0.58 2.22 -1.17
N -0.82 1.43 0.72
C -0.51 -0.09 -1.08
N -0.57 -0.31 -2.32
O -0.82 -1.12 -0.24
H 0.37 -2.67 2.40
H -0.86 -3.22 1.24
H 1.91 -1.32 1.28
H 0.10 2.53 -2.09
H 1.53 1.75 -1.42
H 0.76 3.10 -0.56
H -1.19 -1.83 2.27
H -0.61 2.36 1.06
H -0.39 0.55 -2.84

Bond lengths, start to saddle to product (Å; atoms in order): N3–C4 1.46, 2.38, 2.89; N6–H16 1.01, 1.19, 3.62; C1–H16 3.86, 1.59, 1.09


C=C(N)C(Cl)C(=N)ONC → C=C(N)C(Cl)C(N)=O.C=N

20
reactant, positions in Å
C -1.17 -0.82 1.53
C -0.53 0.35 1.44
N 0.19 0.93 2.48
C -0.46 1.14 0.16
Cl -1.42 2.64 0.37
C -0.94 0.37 -1.05
N -2.01 0.50 -1.69
O -0.12 -0.64 -1.47
N 1.17 -0.66 -0.82
C 2.12 -0.96 -1.88
H -1.66 -1.26 0.68
H -1.22 -1.36 2.47
H -0.03 0.55 3.39
H 0.12 1.94 2.50
H 0.56 1.47 0.01
H -2.56 1.26 -1.29
H 1.10 -1.47 -0.21
H 2.20 -0.09 -2.54
H 1.83 -1.83 -2.48
H 3.08 -1.14 -1.41

20
transition state, 31.3 kcal/mol above the reactant
C -1.61 -0.80 1.83
C -0.80 0.26 1.92
N -0.51 0.94 3.11
C -0.01 0.77 0.75
Cl -0.47 2.49 0.43
C -0.14 -0.08 -0.50
N -0.74 0.26 -1.61
O 0.50 -1.19 -0.45
N 1.98 -1.04 -1.61
C 1.59 -0.39 -2.76
H -1.72 -1.35 0.91
H -2.15 -1.15 2.70
H -1.15 0.72 3.85
H -0.45 1.94 2.99
H 1.05 0.81 1.01
H -1.06 1.23 -1.57
H 1.85 -2.04 -1.71
H 0.47 0.02 -2.51
H 1.42 -1.00 -3.64
H 2.16 0.52 -2.93

20
product, -40.4 kcal/mol relative to the reactant
C -1.73 -0.83 1.76
C -0.84 0.16 1.61
N -0.28 0.88 2.67
C -0.25 0.53 0.28
Cl -0.62 2.27 -0.07
C -0.71 -0.38 -0.85
N -1.84 -0.03 -1.50
O -0.08 -1.39 -1.10
N 2.78 -0.29 -0.90
C 3.29 -0.03 -2.03
H -2.06 -1.42 0.92
H -2.10 -1.09 2.74
H -0.80 0.80 3.53
H -0.08 1.84 2.45
H 0.84 0.48 0.32
H -2.28 0.85 -1.33
H 2.08 -1.03 -1.00
H -2.17 -0.63 -2.23
H 3.03 -0.54 -2.96
H 4.05 0.75 -2.10

Changing bonds at start, saddle and product (Å; atoms numbered as listed): O8–N9 1.44, 1.89, 3.07; C10–H18 1.09, 1.21, 5.50; N7–H18 4.34, 1.53, 1.00